Computed reactions and barriers (gas phase, electronic energies; reactants and products apart)

reactant: C[BH:1]NO[C:2](CF)=[O:3]
product: C[B:1]1NO[CH:2](CF)[O:3]1
bonds: broken B1–H4; formed B1–O3, C2–H4
reaction energy: -24.4 ± 0.6 kcal/mol
barrier: 40.0 ± 0.6 kcal/mol

reactant: FCC([O:4][NH:3][BH:2][CH3:1])=[O:5]
product: FCC(=[O:4])[OH:5].[CH3:1][N:3]=[BH:2]
bonds: broken C1–B2, N3–O4, N3–H6; formed C1–N3, O5–H6
reaction energy: -8.5 ± 0.6 kcal/mol
barrier: 43.0 ± 0.6 kcal/mol

reactant: C[BH:1][NH:2][O:3]C(CF)=[O:4]
product: C[B:1]=[NH:2].FCC(=[O:3])[OH:4]
bonds: broken B1–H5, N2–O3; formed O4–H5
reaction energy: -25.4 ± 0.6 kcal/mol
barrier: 54.7 ± 0.6 kcal/mol

reactant: CBNOC(=[O:1])[CH2:2]F
product: CBNO/C([OH:1])=[CH:2]\F
bonds: broken C2–H3; formed O1–H3
reaction energy: 29.4 ± 0.6 kcal/mol
barrier: 76.2 ± 0.6 kcal/mol


reactant: C1CCC(=[C:2]([OH:1])[OH:3])C1
product: C1CCC(=[C:2]=[O:3])C1.[OH2:1]
bonds: broken O1–C2, O3–H4; formed O1–H4
reaction energy: 13.2 ± 0.3 kcal/mol
barrier: 48.4 ± 0.4 kcal/mol

reactant: OC([OH:1])=[C:2]1CCCC1
product: OC(=[O:1])[CH:2]1CCCC1
bonds: broken O1–H3; formed C2–H3
reaction energy: -25.0 ± 0.3 kcal/mol
barrier: 51.9 ± 0.3 kcal/mol

reactant: OC(=C1CCC[CH2:2]1)[OH:1]
product: OC(C1=[CH:2]CCC1)=[O:1].[H:3][H:4]
bonds: broken O1–H3, C2–H4; formed H3–H4
reaction energy: 6.4 ± 0.3 kcal/mol
barrier: 55.6 ± 0.3 kcal/mol

reactant: OC(=C1CC[CH2:3][CH2:2]1)[OH:1]
product: OC(C(CC[CH3:3])=[CH2:2])=[O:1]
bonds: broken O1–H4, C2–C3; formed C3–H4
reaction energy: -11.7 ± 0.3 kcal/mol
barrier: 75.8 ± 0.5 kcal/mol

reactant: O[C:1](O)=C1C[CH2:2][CH2:3][CH2:4]1
product: O[CH:1](O)C(C[CH:2]=[CH2:3])=[CH2:4]
bonds: broken C2–H5, C3–C4; formed C1–H5
reaction energy: 19.3 ± 0.3 kcal/mol
barrier: 83.3 ± 2.0 kcal/mol


reactant: CN[C@H:1]1[C@@H](C=O)N[O:2]1
product: C/[NH+]=[CH:1]/C(C=O)N[O-:2]
bonds: broken C1–O2
reaction energy: 29.7 ± 2.1 kcal/mol
barrier: 30.9 ± 0.6 kcal/mol


reactant: CC1(N2O[C:3](=[O:4])O2)NO1.C[C:1]1=C2C1[NH:2]2
product: C[C@@]1(N2O[C:3]([C@:1]3(C)C4=[N:2][C@@H]43)([OH:4])O2)NO1
bonds: broken N2–H5; formed C1–C3, H5–O4
reaction energy: -4.8 ± 1.0 kcal/mol
barrier: 28.2 ± 1.0 kcal/mol